Computed reactions, easiest found (gas phase, electronic energies; products apart)

Start: CO[C@@H]1ON=C1[C@@H](F)C=O
* CO/C=C(/N=O)C(F)C=O, Ea = 21 ± 1 kcal/mol, ΔE -4 ± 1 kcal/mol
* C=O.O=CC(F)C1=CON1, Ea = 59 ± 1 kcal/mol, ΔE 26 ± 1 kcal/mol
* C[C@](C=O)(N=O)[C@@H](F)C=O, Ea = 71 ± 2 kcal/mol, ΔE -15 ± 1 kcal/mol

* * *

Start: CC1=[S+][BH-](CO)C1=N
* CC12OC[BH-]([SH+]1)C2=N, Ea = 31 ± 1 kcal/mol, ΔE 3 ± 1 kcal/mol
* CC1SB(CO)C1=N, Ea = 40 ± 1 kcal/mol, ΔE -23 ± 1 kcal/mol
* C[C]S[BH-](C#[NH+])CO, Ea = 46 ± 1 kcal/mol, ΔE 39 ± 1 kcal/mol
* CC(=S)C#[N+][BH2-]CO, Ea = 49 ± 1 kcal/mol, ΔE 10 ± 1 kcal/mol
* CC1=C(N)[BH-]2CO[S+]21, Ea = 61 ± 1 kcal/mol, ΔE 6 ± 1 kcal/mol
* CC1SOCBC1=N, Ea = 65 ± 1 kcal/mol, ΔE 8 ± 1 kcal/mol
* CC1=[S+][B-](CO)=C1N, Ea = 71 ± 1 kcal/mol, ΔE -15 ± 1 kcal/mol

* * *

Start: C=C(C)C(=C)C(=O)O
* CC1=C(C(=O)O)CC1, Ea = 40 ± 1 kcal/mol, ΔE 3 ± 1 kcal/mol
* C=C=C(C)C.O=C=O, Ea = 49 ± 1 kcal/mol, ΔE 6 ± 1 kcal/mol
* C=C(C)C1(C)OC1=O, Ea = 59 ± 1 kcal/mol, ΔE 22 ± 1 kcal/mol
* C=CC(=C)C.O=C=O, Ea = 72 ± 1 kcal/mol, ΔE -7 ± 1 kcal/mol